Easiest reactions found, calculated (gas phase, no zero-point energy; products apart; from a machine-learned potential, ±2 kJ/mol)

reaction, barrier, reaction energy (kJ/mol)
O=C(O)CC(=O)OS -> C=C(O)OS.O=C=O | 145 | 75
O=C(O)CC(=O)OS -> O=C1CC(O)(O)SO1 | 175 | 34
O=C(O)CC(=O)OS -> O=C(C=C(O)O)OS | 278 | 29
O=C(O)CC(=O)OS -> O=C(O)/C=C(\O)OS | 279 | 36